Calculated reactions and barriers (gas phase, no zero-point energy; relative to separate molecules; products apart, ions in contact; closed-shell steps only)

NNC(=[CH2:1])[CH:2](CO)[O:3][NH2:4]>>NN/C([CH3:1])=[CH:2]\CO.[O:3]=[NH:4]
broken C2–O3, N4–H5; formed C1–H5
Ea = 188 ± 3 kJ/mol; ΔE 105 ± 3 kJ/mol

NOC(CO)C(=[CH2:1])[NH:2]N>>NOC(CO)/C([CH3:1])=[N:2]\N
broken N2–H3; formed C1–H3
Ea = 251 ± 3 kJ/mol; ΔE -40 ± 3 kJ/mol

C=C(NN)[CH:1](ON)[CH2:2][OH:3]>>C=C(NN)[C:1](ON)=[CH2:2].[OH2:3]
broken C1–H4, C2–O3; formed O3–H4
Ea = 317 ± 3 kJ/mol; ΔE 32 ± 3 kJ/mol

[NH2+]=C1C=CC(=[CH:3][CH:2]=[CH2:1])C=C1>>[CH:1]#[CH:2].[NH2+]=C1C=CC(=[CH2:3])C=C1
broken C1–H4, C2–C3; formed C3–H4
Ea = 324 ± 3 kJ/mol; ΔE 199 ± 3 kJ/mol

Br/C=C/C[CH:4]=[CH2:3].NC(C(N)=[S:2])=[CH2:1]>>NC1=C(N)[S:2][CH2:3][CH:4](C/C=C/Br)[CH2:1]1
formed C1–C4, S2–C3
Ea = 91 ± 4 kJ/mol; ΔE -110 ± 4 kJ/mol

Br/C=C/C[CH:4]=[CH2:3].C=C(N)C([NH2:1])=[S:2]>>C=C(N)C(=[NH:1])[S:2][CH:4](C/C=C/Br)[CH3:3]
broken N1–H5; formed S2–C4, H5–C3
Ea = 133 ± 4 kJ/mol; ΔE -58 ± 4 kJ/mol

Br/C=C/C[CH:4]=[CH2:3].C=C(N)C([NH2:1])=[S:2]>>C=C(N)C(=[NH:1])[S:2][CH2:3][CH2:4]C/C=C/Br
broken N1–H5; formed S2–C3, H5–C4
Ea = 141 ± 4 kJ/mol; ΔE -52 ± 4 kJ/mol

C=[CH:3]C/C=C/Br.NC(C(N)=[S:2])=[CH2:1]>>C=[C:3](C/C=C/Br)[S:2]/C(N)=C(/N)[CH3:1]
broken C3–H4; formed C1–H4, S2–C3
Ea = 214 ± 4 kJ/mol; ΔE -45 ± 4 kJ/mol

CC[N:1](C=[S:2])/[N:3]=[CH:4]/CBr>>BrC[C:4]#[N:3].CC/[N:1]=C\[SH:2]
broken N1–N3, C4–H5; formed S2–H5
Ea = 216 ± 3 kJ/mol; ΔE 5 ± 3 kJ/mol

CCN(C=S)/[N:1]=C/[CH2:2]Br>>CCN(C=S)[NH:1]/C=[CH:2]/Br
broken C2–H3; formed N1–H3
Ea = 302 ± 3 kJ/mol; ΔE 47 ± 3 kJ/mol

C[C:2](/C=C/[CH3:1])(CN)[Cl:3]>>C/[C:2](=C\C=[CH2:1])CN.[ClH:3]
broken C1–H4, C2–Cl3; formed Cl3–H4
Ea = 189 ± 2 kJ/mol; ΔE 79 ± 2 kJ/mol

C/C=C/[C:1](C)([Cl:2])[CH2:3]N>>C/C=C/[C:1](C)=[CH:3]/N.[ClH:2]
broken C1–Cl2, C3–H4; formed Cl2–H4
Ea = 203 ± 2 kJ/mol; ΔE 49 ± 2 kJ/mol

C/C=C/[C:1](CN)([CH3:2])[Cl:3]>>C/C=C/[C:1](CN)=[CH2:2].[ClH:3]
broken C1–Cl3, C2–H4; formed Cl3–H4
Ea = 203 ± 2 kJ/mol; ΔE 77 ± 2 kJ/mol

C/[CH:1]=C/[C:2](C)(Cl)[CH2:3][NH2:4]>>C[CH2:1]/C=[C:2](/C)Cl.[CH2:3]=[NH:4]
broken C2–C3, N4–H5; formed C1–H5
Ea = 224 ± 2 kJ/mol; ΔE 101 ± 2 kJ/mol

C[CH:2](C=[CH2:1])[CH2:3][CH2:4]NO>>C/[CH:2]=C/[CH3:1].ON[CH:4]=[CH2:3]
broken C2–C3, C4–H5; formed C1–H5
Ea = 244 ± 2 kJ/mol; ΔE 83 ± 2 kJ/mol

C=CC(C)C[CH2:1][NH:2][OH:3]>>C=CC(C)C[CH:1]=[NH:2].[OH2:3]
broken C1–H4, N2–O3; formed O3–H4
Ea = 256 ± 2 kJ/mol; ΔE -109 ± 2 kJ/mol

CC(CC[NH:3]O)[CH:2]=[CH2:1]>>C[C@H]1CC[N:3](O)[C@@H:2]1[CH3:1]
broken N3–H4; formed C1–H4, C2–N3
Ea = 321 ± 3 kJ/mol; ΔE -73 ± 2 kJ/mol

C=CC(C)[CH2:1][CH2:2][NH:3][OH:4]>>C=CC(C)[CH2:1][NH:3][CH2:2][OH:4]
broken C1–C2, N3–O4; formed C1–N3, C2–O4
Ea = 361 ± 3 kJ/mol; ΔE -125 ± 2 kJ/mol

CC(CC[NH:3]O)[CH:2]=[CH2:1]>>CC1CC[N:3](O)[CH2:1][CH2:2]1
broken N3–H4; formed C1–N3, C2–H4
Ea = 378 ± 3 kJ/mol; ΔE -89 ± 2 kJ/mol

CC(C[CH2:3]NO)[CH:2]=[CH2:1]>>C[C@H]1C[C@@H:3](NO)[CH2:1][CH2:2]1
broken C3–H4; formed C1–C3, C2–H4
Ea = 423 ± 2 kJ/mol; ΔE -78 ± 2 kJ/mol

CO[P+](OC)(OCC(F)(F)F)[O:1][CH2:2][O:3][CH3:4]>>CO[P+](OC)(OCC(F)(F)F)[O:1][CH3:4].[CH2:2]=[O:3]
broken O1–C2, O3–C4; formed O1–C4
Ea = 267 ± 5 kJ/mol; ΔE 46 ± 4 kJ/mol

CO[P+](OC)(OCC(F)(F)F)O[CH2:1][O:2][CH3:3]>>CO[P+](OC)(OCC(F)(F)F)O[CH2-:1].[OH+:2]=[CH2:3]
broken C1–O2, C3–H4; formed O2–H4
Ea = 499 ± 4 kJ/mol; ΔE 354 ± 10 kJ/mol

C[S:1][C:2](C)([SiH2]S)[OH:3]>>C[C:2]([SiH2]S)=[O:3].C[SH:1]
broken S1–C2, O3–H4; formed S1–H4
Ea = 205 ± 2 kJ/mol; ΔE 67 ± 2 kJ/mol

C[S:1][C:2](O)([SiH2]S)[CH3:3]>>C[SH:1].O[C:2]([SiH2]S)=[CH2:3]
broken S1–C2, C3–H4; formed S1–H4
Ea = 227 ± 2 kJ/mol; ΔE 94 ± 2 kJ/mol

C[S:1][C:2](C)(O)[SiH2:3]S>>C/[C:2](O)=[SiH:3]/S.C[SH:1]
broken S1–C2, Si3–H4; formed S1–H4
Ea = 239 ± 2 kJ/mol; ΔE 175 ± 2 kJ/mol

CSC(C)([OH:1])[SiH2:2]S>>CS[C@@]1(C)[O:1][Si@@H:2]1S.[H:3][H:4]
broken O1–H3, Si2–H4; formed O1–Si2, H3–H4
Ea = 260 ± 2 kJ/mol; ΔE 84 ± 2 kJ/mol

CS[C:1]([SiH2]S)([CH3:2])[OH:3]>>CS[C:1]([SiH2]S)=[O:3].[CH4:2]
broken C1–C2, O3–H4; formed C2–H4
Ea = 381 ± 2 kJ/mol; ΔE 17 ± 2 kJ/mol

CCC(/C(N)=C\[NH2:2])=[S:1]>>CC/C(=C(\N)C=[NH:2])[SH:1]
broken N2–H3; formed S1–H3
Ea = 48 ± 2 kJ/mol; ΔE 15 ± 2 kJ/mol

CC[C:1](/C([NH2:3])=[CH:4]\N)=[S:2]>>CC[C@@:1]1([SH:2])C(=[NH:3])[C@H:4]1N
broken N3–H5; formed C1–C4, S2–H5
Ea = 215 ± 2 kJ/mol; ΔE 139 ± 2 kJ/mol

CCC(=S)/[C:1](N)=C\[NH2:2]>>CCC(=S)[CH:1](N)C=[NH:2]
broken N2–H3; formed C1–H3
Ea = 266 ± 2 kJ/mol; ΔE 43 ± 2 kJ/mol

C[CH2:1][C:2](=S)/C(N)=C\[NH2:3]>>C[CH3:1].NC(C=[NH:3])=[C:2]=S
broken C1–C2, N3–H4; formed C1–H4
Ea = 330 ± 2 kJ/mol; ΔE 139 ± 2 kJ/mol

C=C(F)[C@:1]12C(C)=[N:4][C@H:3]1[O:2]2>>C=C(F)[C:1]1([CH:3]=[O:2])C(C)=[N:4]1
broken C1–O2, C3–N4; formed C1–N4
Ea = 87 ± 9 kJ/mol; ΔE -117 ± 3 kJ/mol

C=C(F)[C@@:1]12O[C@@H:2]1N=C2C>>C=C(F)[c:1]1o[cH:2]nc1C
broken C1–C2
Ea = 113 ± 9 kJ/mol; ΔE -278 ± 3 kJ/mol

C=C(F)[C@:1]12C(C)=[N:4][C@H:3]1[O:2]2>>C=C(F)[C:1]1=C(C)[NH:4][C:3]1=[O:2]
broken C1–O2, C3–H5; formed N4–H5
Ea = 180 ± 9 kJ/mol; ΔE -196 ± 3 kJ/mol

CCCC[CH:1]([NH2:2])[NH2:3]>>CCCC[CH:1]=[NH:3].[NH3:2]
broken C1–N2, N3–H4; formed N2–H4
Ea = 241 ± 2 kJ/mol; ΔE 54 ± 2 kJ/mol

CCC[CH2:1][CH:2](N)[NH2:3]>>CCC/[CH:1]=[CH:2]/N.[NH3:3]
broken C1–H4, C2–N3; formed N3–H4
Ea = 307 ± 2 kJ/mol; ΔE 61 ± 2 kJ/mol

NC(N)C[CH2:3][CH2:2][CH3:1]>>NC(N)C[CH:3]=[CH2:2].[CH4:1]
broken C1–C2, C3–H4; formed C1–H4
Ea = 402 ± 9 kJ/mol; ΔE 87 ± 2 kJ/mol

CCC[CH2:1][CH:2](N)[NH2:3]>>CCC[CH3:1].N[CH:2]=[NH:3]
broken C1–C2, N3–H4; formed C1–H4
Ea = 403 ± 2 kJ/mol; ΔE 38 ± 2 kJ/mol

CC[CH2:1][CH2:2][CH:3](N)[NH2:4]>>CC[CH2:1][CH:3](N)[CH2:2][NH2:4]
broken C1–C2, C3–N4; formed C1–C3, C2–N4
Ea = 478 ± 2 kJ/mol; ΔE 15 ± 2 kJ/mol

C=C(CC)[BH:1][O:2][CH3:3]>>C=C(CC)[BH2:1].[O:2]=[CH2:3]
broken B1–O2, C3–H4; formed B1–H4
Ea = 277 ± 2 kJ/mol; ΔE 257 ± 2 kJ/mol

CC[C:2](=[CH2:1])[BH:3]OC>>CC[CH:2]1[CH2:1][B:3]1OC
broken B3–H4; formed C1–B3, C2–H4
Ea = 314 ± 2 kJ/mol; ΔE 79 ± 2 kJ/mol